Calculated reactions, lowest barriers found (gas phase, no zero-point energy; products apart; closed-shell steps only)

C=CC(OC(=O)CC1CC1)C(N)=O
→ C=C[C@H]1O/C(=C\C2CC2)O[C@@]1(N)O: barrier 57.2 ± 0.9 kcal/mol, reaction energy 30.9 ± 0.9 kcal/mol
→ C/C=C/OC(=O)CC1CC1.N=C=O: barrier 57.4 ± 0.9 kcal/mol, reaction energy 14.8 ± 0.9 kcal/mol  (loss of isocyanic acid)
→ C=CC(OC(=O)CC(=C)C)C(N)=O: barrier 70.6 ± 2.2 kcal/mol, reaction energy -8.8 ± 0.9 kcal/mol
→ C=CCOC(=O)CC1CC1.N=C=O: barrier 90.7 ± 0.9 kcal/mol, reaction energy 15.8 ± 0.9 kcal/mol  (loss of isocyanic acid)